Lowest calculated barriers found (electronic energies, gas phase; relative to separate molecules; closed-shell steps only; machine-learned potential, ±4 kJ/mol)

Start: C[Si]1(N)CCC(=O)C1=S
* C[Si]1(N)CC=C(O)C1=S, barrier 280 kJ/mol, ΔE -31 kJ/mol  ([1,3] hydrogen shift)
Start: CO/C(C)=N/C1(Cl)CO1
* C=C(/N=C(/Cl)CO)OC, barrier 165 kJ/mol, ΔE 3 kJ/mol
Start: O=c1oscc1O.SCC1C=NO1
* O=C1OS[C@H]([C@@H]2NO[C@@H]2CS)C1=O, barrier 120 kJ/mol, ΔE -26 kJ/mol  (addition)
* OC1=CSOC1(O)N1C=C(CS)O1, barrier 196 kJ/mol, ΔE 64 kJ/mol  (addition)
* O=C1OS[C@H](N2C=C(CS)O2)[C@H]1O, barrier 196 kJ/mol, ΔE 8 kJ/mol  (addition)